[R]CS(N)(=O)=O: calculated barriers for 17 substituents R (gas phase, electronic energies; products apart; closed-shell steps only; lowest routes found)

R = difluoromethyl: NS(=O)(=O)CC(F)F → CC(F)F.N=S(=O)=O

| R | barrier (kJ/mol) | reaction energy (kJ/mol) |
|---|---|---|
| formyl | 358 ± 2 | 140 ± 2 |
| cyano | 358 ± 2 | 126 ± 2 |
| dihydroxyboryl | 360 ± 2 | 175 ± 2 |
| bromo | 362 ± 2 | 138 ± 2 |
| phenyl | 364 ± 3 | 159 ± 3 |
| 4-pyridyl | 365 ± 3 | 154 ± 3 |
| difluoromethyl | 365 ± 2 | 136 ± 2 |
| trifluoromethyl | 367 ± 3 | 119 ± 3 |
| trifluoromethoxy | 370 ± 3 | 130 ± 3 |
| cyanomethyl | 371 ± 2 | 148 ± 2 |
| H | 372 ± 2 | 148 ± 1 |
| chloro | 372 ± 2 | 138 ± 2 |
| fluoromethyl | 374 ± 2 | 150 ± 2 |
| cyclobutyl | 376 ± 3 | 161 ± 3 |
| 2-thienyl | 376 ± 3 | 154 ± 3 |
| benzyl | 379 ± 4 | 161 ± 4 |
| fluoro | 381 ± 2 | 139 ± 2 |